Computed reactions, easiest found (gas phase, electronic energies; relative to the pair in contact; products in contact)

From CC(C)CC(=O)OO.[F-]
  CC(C)/C=C(\[O-])OO.F   ΔE -9 ± 3 kJ/mol, barrier 1 ± 3 kJ/mol
  CC(C)CC([O-])(F)OO   ΔE -18 ± 3 kJ/mol, barrier 26 ± 3 kJ/mol
  CC(C)CC(=O)O[O-].F   ΔE -66 ± 3 kJ/mol, barrier 31 ± 3 kJ/mol
  CC(C)CF.O=C([O-])O   ΔE -325 ± 3 kJ/mol, barrier 164 ± 9 kJ/mol